Isomers by computed energy, eV (electronic energies, gas phase; best shapes found; from a machine-learned potential, ±0.03 eV)

CS(=O)c1ccc[nH]1  0.00
CS(=O)C1=NCC=C1  0.69
C[S+](O)[c-]1cccn1  0.96
[CH2-][S+](O)c1ccc[nH]1  1.18

NC[C@H]1S[C@H]2C[C@H](ON2)[C@@H]1N  0.00
NC[C@@H](S)[C@@H](N)[C@@H]1CC=NO1  0.09
NC[C@H]1S[C@H](NO)C=C[C@@H]1N  0.45
NC/C=C(\N)[C@@H]1C[C@H](S)NO1  0.54
N=C[C@@H]1C[C@H](SCCN)NO1  0.72
NC[C@@H](S)[C@@H](N)[C@@H]1C=CNO1  0.88
NCC(CN)SC1C=CON1  0.88

CCc1ccc(C(C)=O)[nH]1  0.00
CCC1C=CC(C(C)=O)=N1  0.91
CCC1=NC(C(C)=O)C=C1  0.91
C/C=C1/C=CC(C(C)=O)N1  1.16
CCC=C=CC(=N)C(C)=O  2.19

C=CCC/C(O)=N\N=C  0.00
C/N=N\C1=CCC(C)O1  0.61
C=CC/C=C(O)/N=N\C  1.11
CN1C[C@H]2C[C@@H]2C(O)=N1  1.55